Computed reactions, easiest found (gas phase, no zero-point energy; reactants and products apart; closed-shell steps only)

Start: C=CC(=O)N(OC)C(=C)C

| product | barrier (eV) | reaction energy (eV) | kind |
|---|---|---|---|
| C=CC(=O)N=C(C)C.C=O | 1.41 ± 0.03 | -1.09 ± 0.03 | loss of formaldehyde |
| CO/N=C(\C)CCC=C=O | 1.85 ± 0.03 | -0.13 ± 0.03 | [3,3] sigmatropic shift |
| C=C/C(O)=N\C(=C)C.C=O | 2.17 ± 0.03 | -0.72 ± 0.03 | loss of formaldehyde |
| C=C/C(O)=N/C(=C)C.C=O | 2.23 ± 0.03 | -0.75 ± 0.03 | loss of formaldehyde |

* * *

Start: C/C=C([SiH2]N)\C(N)=C(\C)NC

| product | barrier (eV) | reaction energy (eV) | kind |
|---|---|---|---|
| CC/C([SiH2]N)=C(N)\C(C)=N\C | 1.34 ± 0.03 | -0.24 ± 0.03 | [1,5] hydrogen shift |

* * *

Start: CN[C@@H](O)[C@@H](C)O

| product | barrier (eV) | reaction energy (eV) | kind |
|---|---|---|---|
| CC(O)C=O.CN | 1.52 ± 0.02 | 0.65 ± 0.02 | loss of methylamine |
| C/N=C/C(C)O.O | 1.69 ± 0.02 | 0.42 ± 0.02 | loss of water |
| C/N=C\C(C)O.O | 2.66 ± 0.02 | 0.74 ± 0.02 | loss of water |
| CN/C=C(\C)O.O | 2.68 ± 0.02 | 0.72 ± 0.02 | loss of water |
| C=CC(O)NC.O | 3.24 ± 0.02 | 0.79 ± 0.02 | loss of water |

* * *

Start: C/N=C(/N)C#N

| product | barrier (eV) | reaction energy (eV) | kind |
|---|---|---|---|
| CNC(=N)C#N | 2.05 ± 0.02 | -0.03 ± 0.02 | [1,3] hydrogen shift |
| [C-]#[N+]/C(N)=N\C | 2.22 ± 0.02 | 0.80 ± 0.02 | [1,2] shift of a group |
| C#N.CN=C=N | 2.43 ± 0.02 | 1.04 ± 0.02 | loss of hydrogen cyanide |
| C=NC1(N)C=N1 | 2.61 ± 0.09 | 2.03 ± 0.02 |  |
| NC1=NCN[C]1 | 3.20 ± 0.02 | 1.06 ± 0.02 |  |

* * *

Start: C#CC(Br)=C=C.CC(=N)C(C)Cl

| product | barrier (eV) | reaction energy (eV) | kind |
|---|---|---|---|
| C=C1N[C@@](C)([C@H](C)Cl)C=C=C1Br | 0.78 ± 0.04 | -1.22 ± 0.04 | [4+2] cycloaddition |
| C=C1C(Br)=C=CN[C@@]1(C)[C@H](C)Cl | 1.08 ± 0.04 | -1.17 ± 0.04 | [4+2] cycloaddition |
| C#CC(Br)(C=C)N/C(C)=C(\C)Cl | 1.45 ± 0.04 | -1.14 ± 0.04 | addition |
| C=C=C(Br)/C=C/NC(=C)C(C)Cl | 1.73 ± 0.04 | -1.51 ± 0.04 | addition |

* * *

Start: C=C(C)CCOC(C)O

| product | barrier (eV) | reaction energy (eV) | kind |
|---|---|---|---|
| C=C(C)CCO.CC=O | 2.00 ± 0.02 | 0.56 ± 0.02 | loss of acetaldehyde |
| C[C@@H]1CCO[C@@H](C)OC1 | 2.88 ± 0.02 | -0.36 ± 0.02 |  |
| C=COCCC(=C)C.O | 2.97 ± 0.02 | 0.82 ± 0.02 | loss of water |
| C=CC(=C)C.CC(O)O | 3.02 ± 0.02 | 0.49 ± 0.02 |  |
| C.C=C(C)CCOC=O | 3.90 ± 0.02 | -0.06 ± 0.02 | loss of methane |

* * *

Start: C[C@@]1(Cl)[C@H](F)[C@@]1(N)CCl

| product | barrier (eV) | reaction energy (eV) | kind |
|---|---|---|---|
| C/C(Cl)=C/C(=N)CCl.F | 1.45 ± 0.03 | -0.32 ± 0.03 | loss of hydrogen fluoride |
| C=C(N)C(F)C(C)(Cl)Cl | 2.18 ± 0.09 | -0.54 ± 0.03 |  |
| C=C(N)[C@](C)(Cl)[C@H](F)Cl | 2.32 ± 0.09 | -0.61 ± 0.03 |  |
| C=C1[C@H](F)[C@@]1(N)CCl.Cl | 3.31 ± 0.03 | 1.23 ± 0.03 | loss of hydrogen chloride |
| C[C@@]1(CCl)C(=N)[C@H]1F.Cl | 3.72 ± 0.03 | 1.13 ± 0.03 | loss of hydrogen chloride |

* * *

Start: C=C(C#CSCO)SC

| product | barrier (eV) | reaction energy (eV) | kind |
|---|---|---|---|
| C=C(C=C=S)SC.C=O | 1.40 ± 0.03 | 0.29 ± 0.03 | loss of formaldehyde |
| CSC(=C=C=S)CCO | 2.53 ± 0.03 | -0.49 ± 0.03 | [1,5] shift of a group |

* * *

Start: CNN1C(=O)C1=S

| product | barrier (eV) | reaction energy (eV) | kind |
|---|---|---|---|
| CN/N=C(\[S-])C#[O+] | 0.06 ± 0.02 | -0.82 ± 0.02 | ring opening |

* * *

Start: S=C=C=C=NC1CNO1

| product | barrier (eV) | reaction energy (eV) | kind |
|---|---|---|---|
| [O-]NC/C=N/C#CC#[S+] | 1.61 ± 0.09 | 0.86 ± 0.09 | ring opening |
| C1=CON1.N#CC=C=S | 1.83 ± 0.03 | 0.45 ± 0.03 |  |
| C1=CON1.N=C=C=C=S | 2.45 ± 0.03 | 1.08 ± 0.03 |  |
| S=C1C#C/N=C\CNO1 | 2.80 ± 0.03 | 0.27 ± 0.03 | [1,5] shift of a group |

* * *

Start: CO/C(=C\N)CC#N

| product | barrier (eV) | reaction energy (eV) | kind |
|---|---|---|---|
| CO/C(=C\[NH-])CC#[NH+] | 2.92 ± 0.02 | 2.64 ± 0.02 | [1,6] hydrogen shift |
| CO.N#CC=C=CN | 2.93 ± 0.02 | 1.42 ± 0.02 | loss of methanol |
| CO[C@@H]1[C@H](N)[C@@H]1C#N | 3.08 ± 0.02 | 0.57 ± 0.02 |  |
| COC1=CC=NC1N | 3.23 ± 0.09 | 0.03 ± 0.02 |  |
| N=C1CO/C(=C\N)C1 | 4.20 ± 0.03 | -0.03 ± 0.02 |  |

* * *

Start: C/C=N/OC(C)NC

| product | barrier (eV) | reaction energy (eV) | kind |
|---|---|---|---|
| C/C=N/C.CCN=O | 2.27 ± 0.03 | 1.35 ± 0.02 |  |
| C/C=N\C.CCN=O | 2.29 ± 0.03 | 1.50 ± 0.02 |  |